COCc1ccccn1 with 8 partners: lowest calculated barriers found (gas phase, no zero-point energy; relative to separate molecules; ±3 kJ/mol)

| partner | products | barrier (kJ/mol) | reaction energy (kJ/mol) |
|---|---|---|---|
| hydrogen chloride | COCC1=CC=CC(Cl)N1 | 50 | 18 |
| hydroxyborane | COC[C@@H]1C=C[C@@H](BO)C=N1 | 160 | 3 |
| silane | COCC1=NCC=CC1[SiH3] | 175 | 5 |
| dimethylborane | COC[C@@H]1C=C[C@@H](B(C)C)C=N1 | 140 | -2 |
| diazomethane | COC[C@@]12CN=N[C@@H]1C=CC=N2 | 96 | -25 |
| formonitrile oxide | COCC1=CC=CC2ON=CN12 | 72 | -58 |
| methylborane | CBC1C=CCN=C1COC | 128 | -13 |
| ozone | COC[C@@]12N=CC=C[C@@H]1OOO2 | 53 | -106 |